Computed reactions, easiest found (gas phase, no zero-point energy; products apart; from a machine-learned potential, ±0.8 kcal/mol)

Start: CC(=O)O[C@@]1(N)N[C@@H](F)C1=O
* CC(=O)O.N=C1NC(F)C1=O, activation energy 18.8 kcal/mol   energy change 8.0 kcal/mol
* CC(=O)O.NC1=NC(F)C1=O, activation energy 19.3 kcal/mol   energy change 5.4 kcal/mol
* CC(=O)OC1(N)N=CC1=O.F, activation energy 55.4 kcal/mol   energy change 14.4 kcal/mol